[1,5] hydrogen shift: 6 computed examples (gas phase, no zero-point energy; closed-shell steps only; from a machine-learned potential, ±3 kJ/mol)

reaction energy in kJ/mol
C=C/C(=N\C[SiH3])OC(N)=O | C/C=C(\N=C/[SiH3])OC(N)=O | 32
CSC1=NCC(F)C(C#N)=C1 | CSC1=CC(C#N)=C(F)CN1 | 25
C/N=C1\N[SiH](C)CPC1=O | CNC1=[NH+][SiH](C)C=[PH]=C1[O-] | 124
C=NC1=C(C)C(OC)NOC1 | C/N=C1/CONC(OC)=C1C | -9
Cl/C=C(\Cl)C1=CCC1 | ClC/C(Cl)=C1\C=CC1 | 10
C=C=C1C(Cl)=NB(C)C1(C)O | C#CC1=C(Cl)NB(C)C1(C)O | -47